Calculated relative energies of isomers, kcal/mol (electronic energies, gas phase; best shapes found; from a machine-learned potential, ±0.6 kcal/mol)

C=C(F)C1CON=C1N  0.0
C=C(F)C1CONC1=N  9.9
C=C(F)/C(C)=C(\N)N=O  16.9
C/C(F)=C/CON=C=N  27.3
C=C(F)CCON=C=N  29.0
C=C(F)C1=C(N)[N-][OH+]C1  51.5

C[C@]1(CON)CC=C(N)[C@@H]1N  0.0
CC(CN)(CC=C=N)CON  27.4
CC(CN)(CC#CN)CON  38.5

CCN(/C=C(/C)Cl)C(N)=S  0.0
CCN(/C=C(/C)Cl)C(=N)S  14.6
CC/[N+](=C/C(C)Cl)C(=N)[S-]  23.2
CC/[N+](=C\C(C)Cl)C(=N)[S-]  23.4
CC[NH+](/C=C(/C)Cl)C(=N)[S-]  25.3

CC1=CC=NC1F  0.0
C=C1C=NC1CF  30.3
C=C=CC/N=C\F  31.6
C=C1[C@H](F)N2C[C@H]12  42.0

C/C=C/C1=NCC(S)=NC1  0.0
CC=C=C(CN=C=S)NC  22.8
CC=C=C1CN=C(S)CN1  24.1
C/C=[C-]\C1=CN=C(S)C[NH2+]1  72.6

C=CC(CC)(CC)N=C  0.0
C=N[C@@]1(CC)[C@@H](C)[C@H]1C  4.7
[CH]NC(C=C)(CC)CC  34.6

C[SiH2]C#CC(C)O  0.0
C[SiH2]C1=COC1C  3.8
C[SiH2]/C=C1/OC1C  8.0

CC(=C=O)C(=O)C#N  0.0
N=C1CC(=C=O)C1=O  19.8
N=C=CC(=C=O)C=O  24.0

COC1[SiH2]OC=NC1=S  0.0
COC1=C([S-])[NH+]=CO[SiH2]1  13.0
COC12[SiH2]OCN=C1S2  24.0
C=NC(=S)C(OC)[SiH]=O  28.4
CO[C@H]1[SiH2]O[C@@H]2N=C1S2  45.0
C[OH+]C1[SiH-]OC=NC1=S  58.9

CC/C=C/C=C\C(=O)Br  0.0
CC/C=C1\CC=C(Br)O1  13.6
CC/C=C1\CC1C(=O)Br  20.3